Isomers by computed energy, kcal/mol (electronic energies, gas phase; best shapes found)

Cl[C@]12NCS[C@@]1(Br)S2  0
S=C(Br)C1(Cl)NCS1  11 ± 1
C=[NH+]C([S-])(Cl)C(=S)Br  29 ± 1
S=C(Br)/C(Cl)=[NH+]/C[S-]  30 ± 2
S=C(Br)/C(Cl)=[NH+]\C[S-]  36 ± 2

CS/C(C)=C\C(C)C  0
CSCCC=C(C)C  2 ± 1
CSC/C=C/C(C)C  2 ± 1
CS[C@H]1C[C@@H]1C(C)C  8 ± 1

C=CCC(N)CC(N)=O  0
N[C@H]1C=CC[C@](N)(O)C1  5 ± 1
N=C1CC(N)CCCO1  10 ± 1
C=CCC(N)CC(=N)O  13 ± 1
C=CC[C@H]1C[C@](N)(O)N1  28 ± 1

CO[C@H]1C[C@@H]1C(C)=O  0
CO[C@H]1C[C@@H]1CC=O  11 ± 1
CO[C@H]1C[C@@H]1[C@H]1CO1  32 ± 1
COC1C/C1=C\CO  33 ± 1